Calculated start, saddle point and product (electronic energies, gas phase; ±9 kJ/mol)

N[C@]1(OC=O)N[C@@H]1N=S → N/C(=[NH+]/C=N\[S-])OC=O (ring opening)

Start (Å)
N -0.9 -0.8 -0.8
C -0.5 0.2 0.1
O -0.8 -0.2 1.4
C -0.2 -1.3 1.9
O 0.6 -2.0 1.2
N -0.7 1.5 -0.1
C 0.7 1.1 -0.0
N 1.6 1.0 -1.1
S 1.0 1.1 -2.6
H -0.9 -0.4 -1.8
H -0.4 -1.6 -0.7
H -0.4 -1.5 2.9
H -0.9 1.7 -1.1
H 1.2 1.4 0.9

Saddle point (Å), 5 kJ/mol above the start
N -0.8 -0.8 -0.9
C -0.6 0.1 0.1
O -0.7 -0.2 1.4
C -0.2 -1.4 1.8
O 0.4 -2.2 1.2
N -0.7 1.5 -0.1
C 0.8 1.3 -0.0
N 1.6 1.2 -1.1
S 0.9 1.1 -2.6
H -0.6 -0.4 -1.8
H -0.4 -1.7 -0.7
H -0.4 -1.5 2.9
H -0.9 1.7 -1.1
H 1.2 1.5 0.9

Product (Å), -36 kJ/mol from the start
N -0.5 -0.8 -0.9
C -0.6 -0.0 0.1
O -0.6 -0.4 1.4
C -0.5 -1.7 1.8
O -0.5 -2.7 1.1
N -0.5 1.3 -0.0
C 0.9 1.8 0.0
N 1.6 1.8 -1.0
S 0.9 1.2 -2.5
H -0.2 -0.3 -1.8
H -0.6 -1.8 -0.7
H -0.5 -1.8 2.9
H -0.7 1.5 -1.0
H 1.3 2.1 1.0

Bond lengths, start to saddle to product (Å; atoms in order): C2–C7 1.56, 1.75, 2.30